Calculated reactions (electronic energies, gas phase; closed-shell steps only; from a machine-learned potential)

# C=C(CNO)C(N)=O
1. C/C(C[NH+]=O)=C(\N)[O-]; activation energy 127 ± 2 kJ/mol  ([1,5] hydrogen shift)
2. C=C1CNOC1(N)O; activation energy 198 ± 2 kJ/mol
3. C=C(CNO)C(=N)O; activation energy 201 ± 2 kJ/mol  ([1,3] hydrogen shift)
4. C=C=C(N)O.C=NO; activation energy 261 ± 2 kJ/mol
5. NC(=O)C1CNOC1; activation energy 305 ± 2 kJ/mol
6. CC1(CNO)NC1=O; activation energy 306 ± 2 kJ/mol
# C=C=C(N=S)OC
1. C=C/C(=N/[S-])[O+]=C; activation energy 139 ± 9 kJ/mol  ([1,4] hydrogen shift)
# C=C1CCN1Cl
1. ClCC1=NCC1; activation energy 178 ± 9 kJ/mol  ([1,3] shift of a group)
2. ClN=C1CCC1; activation energy 193 ± 9 kJ/mol  ([1,3] shift of a group)
3. ClN1C[C@@H]2C[C@@H]21; activation energy 352 ± 2 kJ/mol
# C=C1N[C@@](Cl)(Br)O[C@@H]1O
1. Br.C=C1N=C(Cl)OC1O; activation energy 76 ± 3 kJ/mol  (loss of hydrogen bromide)
2. C=C1N=C(Br)OC1O.Cl; activation energy 112 ± 3 kJ/mol  (loss of hydrogen chloride)
3. OC1OC(Cl)=[NH+][C-]1CBr; activation energy 118 ± 3 kJ/mol  ([1,4] shift of a group)
4. C/C(C=O)=[NH+]/C([O-])(Cl)Br; activation energy 188 ± 3 kJ/mol
5. C=C(C=O)NC(O)(Cl)Br; activation energy 215 ± 3 kJ/mol
# CC(C)(CN)C(N)CCO
1. C=N.CC(C)C(N)CCO; activation energy 436 ± 3 kJ/mol
2. CC(C)CN.N/C=C/CO; activation energy 450 ± 3 kJ/mol
3. CC[C@@](C)(N)[C@H](N)CCO; activation energy 465 ± 3 kJ/mol
# CC1(C)C[SiH2][SiH]1Br
1. C=C(C)C[SiH2][SiH2]Br; activation energy 242 ± 9 kJ/mol
2. C[Si@@H](Br)[C@@]1(C)C[SiH2]1; activation energy 304 ± 2 kJ/mol
3. CC(C)C/[SiH]=[SiH]/Br; activation energy 332 ± 2 kJ/mol